Loss of ethylene, calculated reaction energy (electronic energies, gas phase; products apart; closed-shell steps only; machine-learned potential, ±0.6 kcal/mol)

reaction energy in kcal/mol
C#CB(N)CC | C#CBN.C=C | 34.3
C=CC(N)(CC)CNC | C/C=C(\N)CNC.C=C | 20.4
CCC(CN)C(=N)N | C=C.NCC=C(N)N | 35.9
C#CC(F)(CC)OCO | C=C.C=C=C(F)OCO | 36.1
CCON(C)C(N)(F)Cl | C=C.CN(O)C(N)(F)Cl | 20.2
CCOC(C)OCCl | C=C.CC(O)OCCl | 16.4